Calculated reactions (gas phase, electronic energies; relative to separate molecules; from a machine-learned potential, ±4 kJ/mol)

reaction, barrier (kJ/mol)
N=C=NCC1CO1.c1ccoc1>>N#CN(C[C@H]1CO1)[C@@H]1C=COC1  146
N=C=NCC1CO1.c1ccoc1>>N#CN(C[C@H]1CO1)[C@H]1CC=CO1  160
N=C=NCC1CO1.c1ccoc1>>N=C(/N=C/[C@H]1CO1)[C@@H]1C=COC1  195
N=C=NCC1CO1.c1ccoc1>>N=C=N[C@H]([C@@H]1C=CCO1)[C@@H]1CO1  249
C#CCN=C=N.c1ccoc1>>N=C=NCC1=C[C@H]2C=C[C@@H]1O2  114
C#CCN=C=N.c1ccoc1>>C#CCN(C#N)C1CC=CO1  155
C#CCN=C=N.c1ccoc1>>N=C=NC=C=CC1C=COC1  178
C#CCN=C=N.c1ccoc1>>C#CCN=C=NC1CC=CO1  223
C#CCN=C=N.c1ccoc1>>C=C(CN=C=N)c1ccoc1  316
N=C=NCB(O)O.c1ccoc1>>N#CN(CB(O)O)C1C=COC1  148
N=C=NCB(O)O.c1ccoc1>>N#CN(CB(O)O)C1CC=CO1  149
N=C=NCB(O)O.c1ccoc1>>N=C(/N=C/B(O)O)C1CC=CO1  168
N=C=NCB(O)O.c1ccoc1>>N=C(/N=C/B(O)O)C1C=COC1  181
N=C=NCB(O)O.c1ccoc1>>C=NC(=N)[C@H]1OC=C[C@H]1B(O)O  212
N=C=NCOC(F)(F)F.c1ccoc1>>N#CN(COC(F)(F)F)C1C=COC1  137
N=C=NCOC(F)(F)F.c1ccoc1>>N#CN(COC(F)(F)F)C1CC=CO1  157
N=C=NCOC(F)(F)F.c1ccoc1>>N#CN(COC(F)(F)F)C1C=CCO1  166
N=C=NCOC(F)(F)F.c1ccoc1>>N/C(=N/COC(F)(F)F)c1ccco1  282